Loss of hydrogen chloride: 14 computed examples (electronic energies, gas phase; closed-shell steps only)

(barrier; kcal/mol)
CC(S)(Cl)OCCl>>C=C(S)OCCl.Cl  33.4 ± 0.5
N/C(Cl)=N/Cc1noc(=O)o1>>Cl.N=C=NCc1noc(=O)o1  35.6 ± 0.8
C/C(=C/CF)C(C)(C)Cl>>C=C(C)/C(C)=C\CF.Cl  44.1 ± 0.6
C[C@@H](Cl)/N=C(\Br)[C@H](C)[SiH3]>>C=C/N=C(\Br)C(C)[SiH3].Cl  47.9 ± 0.7
C=C/C(=C/C)NC(N)(F)Cl>>C=C/C(CC)=N/C(=N)F.Cl  48.5 ± 0.7
C=C1CC(C)(Cl)CN1N>>C=C1C=C(C)CN1N.Cl  53.4 ± 0.7
C=CC(Cl)(CC)CF>>C=C/C(=C\C)CF.Cl  54.4 ± 0.6
C=CC(Cl)(CC)CF>>C=C/C(=C\F)CC.Cl  55.0 ± 0.6
C=CC(Cl)(CC)CF>>C=C/C(=C/F)CC.Cl  55.0 ± 0.6
CC(=O)C1(Cl)CCCOC1>>CC(=O)C1=COCCC1.Cl  57.7 ± 0.7
F[C@]1(Cl)CCCS[C@H]1Br>>Cl.FC1=CCCSC1Br  62.5 ± 0.7
N=CC(F)(Cl)C#CF>>Cl.N=C=C(F)C#CF  68.7 ± 2.1
C=C(O)C(F)CCl>>C=C(O)C(=C)F.Cl  69.6 ± 0.5
ClC1=CC=CC2(CCC2)C1>>C1#CCC2(C=C1)CCC2.Cl  93.7 ± 0.8